Lowest calculated barriers found (gas phase, electronic energies; products apart; closed-shell steps only)

# C=C1CC1OCN

| product | barrier (kJ/mol) | reaction energy (kJ/mol) |
|---|---|---|
| NCOC=C1CC1 | 185 ± 9 | -21 ± 2 |
| CC1=CC1.NC=O | 239 ± 2 | -1 ± 2 |
| C=C1C=C1.NCO | 298 ± 2 | 135 ± 2 |
| C=CC(=C)OCN | 314 ± 2 | -114 ± 2 |

# O=[N+]([O-])c1ccc(C2CCC2)[nH]1

| product | barrier (kJ/mol) | reaction energy (kJ/mol) |
|---|---|---|
| O=NOc1ccc(C2CCC2)[nH]1 | 335 ± 4 | 24 ± 4 |